Lowest calculated barriers found (gas phase, electronic energies; reactants and products apart; closed-shell steps only)

reaction, barrier, reaction energy (kcal/mol)
BC[C@@](F)([C@H](C)Br)C(C)(C)C>>BCC(F)(C=C)C(C)(C)C.Br,51.0 ± 0.8,18.1 ± 0.8
BC[C@@](F)([C@H](C)Br)C(C)(C)C>>BC.C/C(Br)=C(\F)C(C)(C)C,81.0 ± 2.2,23.5 ± 0.8
CCC(CO)CO[SiH2]F>>CC[C@@H](C)CO[Si@H](O)F,64.1 ± 0.7,-50.5 ± 0.6
CCC(CO)CO[SiH2]F>>CC[C@@H](C)CO[Si@@H](O)F,67.5 ± 0.6,-50.3 ± 0.6
CCC(CO)CO[SiH2]F>>C=C(CC)CO[SiH2]F.O,72.4 ± 0.6,10.9 ± 0.6
CCC(CO)CO[SiH2]F>>C=O.CCCCO[SiH2]F,95.1 ± 0.6,19.0 ± 0.6
CCC(CO)CO[SiH2]F>>CCC(O)CCO[SiH2]F,107.5 ± 0.7,-1.9 ± 0.6
CCC(CO)CO[SiH2]F>>CC[C@@H](CO)C[Si@H](O)F,111.9 ± 2.2,-20.1 ± 0.6
CCC(CO)CO[SiH2]F>>CC[C@@H](CO)C[Si@@H](O)F,115.3 ± 2.2,-23.1 ± 0.6
O=C1[C@@H]2CN(CN2)O[C@H]1F>>[O-][C@]12C=[NH+]CN(C1)O[C@H]2F,46.6 ± 0.7,42.0 ± 0.7
O=C1[C@@H]2CN(CN2)O[C@H]1F>>F.O=CC(=O)C1CNC=N1,50.4 ± 0.7,-30.2 ± 0.7
O=C1[C@@H]2CN(CN2)O[C@H]1F>>O[C@@]12[C@H](F)ON3C[C@@H]1N2C3,54.7 ± 0.7,8.3 ± 0.7
O=C1[C@@H]2CN(CN2)O[C@H]1F>>O=C([C@@H]1CN=CN1)[C@@H](O)F,60.1 ± 2.1,-44.5 ± 0.7
O=C1[C@@H]2CN(CN2)O[C@H]1F>>O=C1[C@H](F)O[C@@H]2NCN[C@H]12,70.5 ± 0.7,-36.0 ± 0.7
O=C1[C@@H]2CN(CN2)O[C@H]1F>>F.O=CC(=O)C1C=NCN1,72.2 ± 0.7,-23.3 ± 0.7
O=C1[C@@H]2CN(CN2)O[C@H]1F>>O=CC(F)ON1C=CNC1,87.2 ± 0.7,15.9 ± 0.7
O=C1[C@@H]2CN(CN2)O[C@H]1F>>O=CC(F)ON1CC=NC1,87.5 ± 2.1,9.9 ± 0.7
C/N=N\C12C=CCC1=N2>>Cn1nc2c(n1)CC=C2,2.1 ± 0.7,-82.7 ± 0.6
C/N=N\C12C=CCC1=N2>>C=NN1[C@@]23C=CC[C@@]12N3,43.2 ± 0.6,4.9 ± 0.7
C1CC1[C@@H]1[C@@H]2C[C@@H]21>>C=C/C=C/C1CC1,42.2 ± 0.3,-29.6 ± 0.3
C1CC1[C@@H]1[C@@H]2C[C@@H]21>>C=CC[C@H]1[C@H]2C[C@@H]12,70.1 ± 2.1,-5.8 ± 0.3
C1CC1[C@@H]1[C@@H]2C[C@@H]21>>CC/C=C1/[C@H]2C[C@@H]12,76.7 ± 2.0,-1.9 ± 0.3
COC1=CC=CC(C)O1>>C/C=C\C=C/C(=O)OC,19.9 ± 0.4,-13.0 ± 0.4
COC1=CC=CC(C)O1>>COC1C=CC=C(C)O1,47.1 ± 0.4,-2.6 ± 0.4
COC1=CC=CC(C)O1>>C=C/C=C\CC(=O)OC,56.5 ± 0.4,-9.9 ± 0.4
COC1=CC=CC(C)O1>>COC1(C)C=CC=CO1,66.8 ± 0.4,-1.5 ± 0.4
CC(N)=C=S.CNC1=CCN1>>CNC1=NC[C@@H]1[C@@](C)(N)C=S,27.2 ± 0.8,-44.5 ± 0.8
C=C1ON[Si@@H]1[C@H](C)O>>C=C=O.CC(O)[SiH]=N,29.7 ± 2.1,-11.2 ± 0.6
C=C1ON[Si@@H]1[C@H](C)O>>CC1=[SiH]NO1.CC=O,50.5 ± 0.6,35.6 ± 0.6
C=C1ON[Si@@H]1[C@H](C)O>>C[C@@H]1O[C@]2(C)ON[Si@H]12,56.4 ± 0.6,5.9 ± 0.6
C=C1ON[Si@@H]1[C@H](C)O>>C=C[SiH]1NOC1=C.O,68.0 ± 0.6,8.9 ± 0.6
CONC(N)N(C)CN>>CN(C=N)CN.CON,52.4 ± 0.6,9.0 ± 0.6
CONC(N)N(C)CN>>C=N.CNC(N)NOC,56.8 ± 0.6,18.7 ± 0.6
CONC(N)N(C)CN>>CO/N=C\N(C)CN.N,57.9 ± 0.7,3.2 ± 0.6
CONC(N)N(C)CN>>CN(CN)C(=N)N.CO,61.5 ± 0.6,-35.6 ± 0.6
CCB(CS)C1COC1>>C=C(CO)B(CC)CS,69.8 ± 0.6,-14.3 ± 0.6
N=CC(F)=C=COCO>>C=O.N=C/C(F)=C/C=O,28.2 ± 0.7,-6.6 ± 0.6
N=CC(F)=C=COCO>>N/C=C(/F)C#COCO,53.2 ± 0.6,7.5 ± 0.7
N=CC(F)=C=COCO>>C=O.N=CC(F)=C=CO,53.3 ± 0.6,14.9 ± 0.6
N=CC(F)=C=COCO>>N=C/C(F)=C(/C=O)CO,57.7 ± 0.7,-29.5 ± 0.6
O=C(O)C[C@@H]1[C@H]2[C@@H]([SiH3])[C@@H]12>>C=C1[C@@H]2[C@H]([SiH3])[C@H]12.O=CO,102.7 ± 0.7,34.6 ± 0.6